Easiest calculated reactions found for O=CCC(=O)F, by partner (gas phase, electronic energies; relative to separate molecules; from a machine-learned potential, ±0.7 kcal/mol)

dimethylborane: CB(C)OC(F)CC=O, barrier 8.3 kcal/mol, ΔE -45.2 kcal/mol
N,N-dimethylvinylamine: CC(O/C(F)=C\C=O)N(C)C, barrier 15.6 kcal/mol, ΔE -0.7 kcal/mol
1-methoxybutadiene: CO[C@@H]1C=CC[C@@H](CC(=O)F)O1, barrier 18.9 kcal/mol, ΔE -32.1 kcal/mol
hydrogen bromide: O=C(F)CC(O)Br, barrier 21.1 kcal/mol, ΔE -15.6 kcal/mol
cyclopentadiene: O=CC[C@@]1(F)O[C@@H]2C=C[C@H]1C2, barrier 24.7 kcal/mol, ΔE -2.1 kcal/mol
hydroxylamine: O=C(F)CC(O)NO, barrier 26.8 kcal/mol, ΔE -19.2 kcal/mol